Computed barriers for different R in [R]C=COCC=C ([3,3] sigmatropic shift) (electronic energies, gas phase; lowest routes found)

R = propynyl: C=CCO/C=C/C#CC → C=CCC(C#CC)C=O

| R | barrier (kcal/mol) | reaction energy (kcal/mol) |
|---|---|---|
| hydroxy | 26.4 ± 0.3 | -22.9 ± 0.3 |
| dimethylamino | 26.4 ± 0.6 | -16.8 ± 0.6 |
| amino | 26.8 ± 0.5 | -19.3 ± 0.5 |
| fluoro | 27.4 ± 0.5 | -22.4 ± 0.5 |
| acetoxy | 27.5 ± 0.4 | -21.0 ± 0.4 |
| trifluoromethoxy | 27.6 ± 0.8 | -21.2 ± 0.8 |
| methoxy | 27.9 ± 0.4 | -19.5 ± 0.3 |
| chloro | 28.5 ± 0.5 | -19.5 ± 0.5 |
| mercapto | 28.7 ± 0.5 | -18.9 ± 0.5 |
| acetamido | 29.3 ± 0.7 | -19.7 ± 0.7 |
| 2-thienyl | 29.9 ± 0.8 | -14.5 ± 0.8 |
| 4-pyridyl | 30.1 ± 0.9 | -14.4 ± 0.8 |
| phenyl | 30.2 ± 0.5 | -15.5 ± 0.5 |
| 2-oxopropyl | 30.4 ± 0.5 | -18.5 ± 0.4 |
| vinyl | 30.6 ± 0.3 | -12.7 ± 0.3 |
| 4-(trifluoromethyl)phenyl | 30.7 ± 1.1 | -14.6 ± 1.1 |
| isopropenyl | 30.7 ± 0.4 | -13.1 ± 0.4 |
| 2-furyl | 30.8 ± 0.5 | -13.2 ± 0.4 |
| cyclopropyl | 30.8 ± 0.4 | -17.9 ± 0.4 |
| difluoromethyl | 30.9 ± 0.6 | -17.0 ± 0.6 |
| oxiranyl | 31.2 ± 0.4 | -16.8 ± 0.4 |
| methoxymethyl | 31.3 ± 0.4 | -17.6 ± 0.4 |
| dimethylphosphino | 31.6 ± 0.6 | -15.9 ± 0.6 |
| H | 31.6 ± 0.3 | -17.5 ± 0.2 |
| trifluoromethyl | 31.9 ± 0.7 | -14.8 ± 0.7 |
| carbamoyl | 32.0 ± 0.6 | -15.7 ± 0.6 |
| chloromethyl | 32.1 ± 0.6 | -16.8 ± 0.6 |
| methoxycarbonyl | 32.1 ± 0.4 | -11.1 ± 0.4 |
| silyl | 32.5 ± 0.5 | -14.1 ± 0.5 |
| dihydroxyboryl | 32.8 ± 0.6 | -15.6 ± 0.6 |
| propynyl | 34.2 ± 0.4 | -13.4 ± 0.4 |
| 4-cyanophenyl | 34.2 ± 1.0 | -14.2 ± 1.0 |
| methylsulfonyl | 34.2 ± 0.7 | -14.7 ± 0.7 |
| nitro | 35.0 ± 0.6 | -14.1 ± 0.6 |
| propargyl | 35.7 ± 0.4 | -17.9 ± 0.4 |
| carboxy | 36.1 ± 0.4 | -11.2 ± 0.4 |
| hydroxymethyl | 36.5 ± 0.3 | -19.6 ± 0.3 |